Computed reactions and their energies (gas phase, no zero-point energy)

Reactant: C[C@]1(N=O)S[C@@H]1Br
Product: CC(=[N+]=O)C([S-])Br
Reaction energy: 98 ± 9 kJ/mol

Reactant: C[C@]1(N=O)S[C@@H]1Br
Product: CC(=S)C(Br)N=O
Reaction energy: 10 ± 2 kJ/mol

Reactant: C[C@]1(N=O)S[C@@H]1Br
Product: C/C(=C\Br)SN=O
Reaction energy: -11 ± 2 kJ/mol